Isomers by computed energy, eV (electronic energies, gas phase; best shapes found; machine-learned potential, ±0.03 eV)

isomer,energy
COc1ccc(CCOC=O)cc1,0.00
COCC(=O)c1ccc(OC)cc1,0.75
COc1ccc(C2COCO2)cc1,0.81
COC1=CC/C(=C/COC=O)C=C1,1.33

isomer,energy
NC[C@@H]1C[C@@H](O)C/C1=C\O,0.00
C=C(CO)[C@@H]1CN[C@H](O)C1,0.20
C=C(CO)C(/C=C\O)CN,0.57
C[C@]1(CO)[C@H](C=O)[C@@H]1CN,0.59